Loss of propene, calculated (gas phase, no zero-point energy; products apart; closed-shell steps only; machine-learned potential, ±0.6 kcal/mol)

reaction energy in kcal/mol
C=CO/N=C(\O)CC(C)C>>C=CC.C=CONC(=C)O  +47.2
CC(C)SC(C)(C)O>>C=CC.CC(C)(O)S  +23.6
CC(C)n1ccnn1>>C=CC.c1c[nH]nn1  +25.6
CCCN1NC1=S>>C=CC.SC1=NN1  +33.6
C=CCC(C)(Br)C(C)C>>C=C(Br)C(C)C.C=CC  +24.5
CCCC(C)(F)C#N>>C=CC.CC(F)=C=N  +58.5